Hydrogen transfer between molecules: 12 computed examples (electronic energies, gas phase; relative to separate molecules; products in contact; closed-shell steps only)

(barrier, reaction energy; kJ/mol)
Br.C[Si](C)(C)CC(=O)O>>C[Si](C)(C)CC(O)=[OH+].[Br-]  -24 ± 3  -33 ± 3
NC(=O)C[SiH3].[CH2-][S+](C)C>>C[S+](C)C.N=C([O-])C[SiH3]  -3 ± 3  -46 ± 3
O=C(O)CS.O=[O+][O-]>>O=C(O)C[S-].O=[O+]O  81 ± 9  -2 ± 9
C=CN(C)C.O=C(O)Cc1ccc(F)cc1>>CC=[N+](C)C.[O-]/C(O)=C\c1ccc(F)cc1  99 ± 5  77 ± 5
O=C(O)Cc1ccncc1.O=[O+][O-]>>O=C(O)CC1=CC=[N+]=C=C1.[O-]OO  121 ± 9  101 ± 9
C=C1C(=O)N1C.CC(=S)C1NP1>>CC(=S)C1[NH+]=P1.CC1=C([O-])N1C  124 ± 9  115 ± 10
CSC(=S)CN.O=C1N=CC=N1>>CS/C([S-])=C\N.[OH+]=C1N=CC=N1  135 ± 9  19 ± 9
CC1CNOP1.[SiH3]C1=CCO1>>CC1CNO[P-]1.[SiH3]C1=[O+]CC1  147 ± 4  113 ± 9
CCCC(=O)O.c1ccncc1>>CC/C=C(\[O-])O.c1cc[nH+]cc1  194 ± 4  181 ± 4
C=C1CC1=N.OCC1CC=N1>>CC1=C([NH-])C1.OCC1=[N+]=CC1  210 ± 9  179 ± 9
C#[N+][O-].CC(=O)O>>C=C([O-])O.C=[N+]=O  210 ± 9  173 ± 9
CC(O)OCCl.O/C=C(/Cl)C=S>>CC(O)/[O+]=C/Cl.OC/C(Cl)=C/[S-]  258 ± 9  231 ± 9